Calculated reactions, lowest barriers found (electronic energies, gas phase; reactants and products apart; closed-shell steps only; from a machine-learned potential)

Reactions of CCC/C(C)=C(/S)CC
  CCCC(C)C(=S)CC   Ea = 199 ± 3 kJ/mol; energy change -11 ± 3 kJ/mol
  C=C.C=C(C)C(S)CC   Ea = 256 ± 3 kJ/mol; energy change +113 ± 3 kJ/mol
  CC.CCCC(C)=C=S   Ea = 313 ± 3 kJ/mol; energy change +99 ± 3 kJ/mol
  C/C=C(\S)CC.C=CC   Ea = 329 ± 9 kJ/mol; energy change +100 ± 3 kJ/mol


Reactions of NSC1=CCCS1
  NSC(=S)C1CC1   Ea = 250 ± 2 kJ/mol; energy change +42 ± 2 kJ/mol
  N.S=C1C=CCS1   Ea = 265 ± 2 kJ/mol; energy change -18 ± 2 kJ/mol
  C/C=C\C(=S)SN   Ea = 284 ± 2 kJ/mol; energy change +24 ± 2 kJ/mol
  NC1=CCCSS1   Ea = 314 ± 2 kJ/mol; energy change -46 ± 2 kJ/mol


Reactions of CC#CCC(=O)F.N
  CC#CCC(N)=O.F   Ea = 94 ± 2 kJ/mol; energy change -39 ± 2 kJ/mol
  CC#CCC(N)(O)F   Ea = 134 ± 2 kJ/mol; energy change -29 ± 2 kJ/mol
  CC1=CCC(N)(F)O1   Ea = 267 ± 2 kJ/mol; energy change -126 ± 2 kJ/mol
  CC#CC.NC(=O)F   Ea = 296 ± 2 kJ/mol; energy change -37 ± 2 kJ/mol


Reactions of C1=CCC=C1.O=C(F)CCF
  FCC[C@@]1(F)O[C@@H]2C=C[C@H]1C2   Ea = 117 ± 3 kJ/mol; energy change +2 ± 3 kJ/mol
  FC/C=C(/F)OC1C=CCC1   Ea = 168 ± 3 kJ/mol; energy change +48 ± 3 kJ/mol
  FC/C=C(/F)OC1CC=CC1   Ea = 194 ± 3 kJ/mol; energy change +43 ± 3 kJ/mol
  O=C(F)[C@@H](CF)[C@H]1C=CCC1   Ea = 195 ± 3 kJ/mol; energy change -79 ± 3 kJ/mol
  O=C(CCF)[C@@H]1C=CC[C@@H]1F   Ea = 215 ± 3 kJ/mol; energy change -24 ± 3 kJ/mol
  O=C(F)C[C@@H](F)[C@@H]1C=CCC1   Ea = 236 ± 3 kJ/mol; energy change -91 ± 3 kJ/mol


Reactions of N=C(F)C(=C=O)C1=CCC1N
  C=C/C(=C/N)C(=C=O)C(=N)F   Ea = 112 ± 3 kJ/mol; energy change -51 ± 3 kJ/mol
  N=C(F)/C(C=O)=C1\[C@@H]2C[C@]12N   Ea = 215 ± 3 kJ/mol; energy change +72 ± 3 kJ/mol
  N/C(F)=C1\C(=O)NC2CC=C12   Ea = 228 ± 3 kJ/mol; energy change -68 ± 3 kJ/mol
  F.N#CC(=C=O)C1=CCC1N   Ea = 230 ± 3 kJ/mol; energy change +39 ± 3 kJ/mol
  N=C(F)C1=C2CCC2NC1=O   Ea = 241 ± 3 kJ/mol; energy change -111 ± 3 kJ/mol
  C/C=C1\C=[NH+]C([O-])=C1C(=N)F   Ea = 370 ± 3 kJ/mol; energy change -94 ± 3 kJ/mol


Reactions of CC1=C(NS)C1.NOC1CSN1
  CC1C/C1=[NH+]\[S-].NOC1CSN1   Ea = 77 ± 4 kJ/mol; energy change -33 ± 4 kJ/mol